Substituent effects on [R]c1ccco1 with borane (addition), calculated (gas phase, no zero-point energy; relative to separate molecules; lowest routes found; ±4 kJ/mol)

R = 4-chlorophenyl: B.Clc1ccc(-c2ccco2)cc1 → BC1(c2ccc(Cl)cc2)C=CCO1

barrier, reaction energy (kJ/mol)
dihydroxyboryl: 132, -30
carbamoyl: 104, -44
4-fluorophenyl: 113, -30
4-cyanophenyl: 114, -27
4-chlorophenyl: 113, -29